Easiest reactions found, calculated (gas phase, no zero-point energy; reactants and products apart; closed-shell steps only; machine-learned potential)

reactant: CC(=C=CO)CC(C)C
product: C/C(=C/C=O)CC(C)C
reaction energy: -102 ± 2 kJ/mol
barrier: 198 ± 2 kJ/mol

reactant: CC(=C=CO)CC(C)C
product: C=C(C)C.CC#CCO
reaction energy: +103 ± 2 kJ/mol
barrier: 250 ± 2 kJ/mol

reactant: CC(=C=CO)CC(C)C
product: C#CC(=C)CC(C)C.O
reaction energy: +53 ± 2 kJ/mol
barrier: 305 ± 2 kJ/mol

reactant: CC(=C=CO)CC(C)C
product: CC#CC=O.CC(C)C
reaction energy: +61 ± 2 kJ/mol
barrier: 349 ± 2 kJ/mol


reactant: C#C[C@]1(S)/C(=C\N)[C@@]1(F)Br
product: C#CC(=S)C(F)(Br)/C=C\N
reaction energy: -100 ± 3 kJ/mol
barrier: 162 ± 3 kJ/mol


reactant: O=C[C@H](S)[C@@H](S)C(=O)CO
product: O=C[C@H](S)[C@H]1S[C@]1(O)CO
reaction energy: +24 ± 3 kJ/mol
barrier: 166 ± 3 kJ/mol

reactant: O=C[C@H](S)[C@@H](S)C(=O)CO
product: O=C(CO)[C@H](S)[C@H]1S[C@H]1O
reaction energy: +16 ± 3 kJ/mol
barrier: 175 ± 3 kJ/mol

reactant: O=C[C@H](S)[C@@H](S)C(=O)CO
product: OCC1=C(S)[C@@H](S)[C@@H](O)O1
reaction energy: +9 ± 3 kJ/mol
barrier: 185 ± 3 kJ/mol

reactant: O=C[C@H](S)[C@@H](S)C(=O)CO
product: O/C=C\S.O=C(C=S)CO
reaction energy: +127 ± 3 kJ/mol
barrier: 186 ± 3 kJ/mol

reactant: O=C[C@H](S)[C@@H](S)C(=O)CO
product: O=C(CO)[C@@H]1S[C@@H](O)[C@@H]1S
reaction energy: +13 ± 3 kJ/mol
barrier: 199 ± 3 kJ/mol

reactant: O=C[C@H](S)[C@@H](S)C(=O)CO
product: O=C(CO)C(S)C=S.[C-]#[O+].[H][H]
reaction energy: +151 ± 3 kJ/mol
barrier: 282 ± 3 kJ/mol

reactant: O=C[C@H](S)[C@@H](S)C(=O)CO
product: O=CC(S)C=S.O=CCO
reaction energy: +126 ± 3 kJ/mol
barrier: 330 ± 9 kJ/mol


reactant: O=C1SCSCC1(O)F
product: F.O=C1CSCSC1=O
reaction energy: +63 ± 3 kJ/mol
barrier: 207 ± 3 kJ/mol

reactant: O=C1SCSCC1(O)F
product: F.O=C1SCSC=C1O
reaction energy: +43 ± 3 kJ/mol
barrier: 246 ± 3 kJ/mol

reactant: O=C1SCSCC1(O)F
product: O=CC(O)(F)CSC=S
reaction energy: +89 ± 3 kJ/mol
barrier: 298 ± 3 kJ/mol

reactant: O=C1SCSCC1(O)F
product: OC1(F)CSCS1.[C-]#[O+]
reaction energy: +38 ± 3 kJ/mol
barrier: 345 ± 9 kJ/mol

reactant: O=C1SCSCC1(O)F
product: CSCSC(=O)C(=O)F
reaction energy: +21 ± 3 kJ/mol
barrier: 403 ± 3 kJ/mol


reactant: C=C=C1CC(=S)CNN1
product: C=CC(=N)CC(=S)C=N
reaction energy: -134 ± 3 kJ/mol
barrier: 210 ± 3 kJ/mol

reactant: C=C=C1CC(=S)CNN1
product: C=C=C1CC([S-])=CN[NH2+]1
reaction energy: +174 ± 3 kJ/mol
barrier: 236 ± 3 kJ/mol

reactant: C=C=C1CC(=S)CNN1
product: C=C=C1CC([S-])CN=[NH+]1
reaction energy: +132 ± 9 kJ/mol
barrier: 243 ± 3 kJ/mol

reactant: C=C=C1CC(=S)CNN1
product: C=C=C(N)CC(=S)C=N
reaction energy: -63 ± 3 kJ/mol
barrier: 245 ± 3 kJ/mol


reactant: CO[C@]1(CF)CC[C@H](C)O1
product: CC1CC/C(=C/F)O1.CO
reaction energy: +104 ± 3 kJ/mol
barrier: 289 ± 3 kJ/mol

reactant: CO[C@]1(CF)CC[C@H](C)O1
product: CO/C(=C/F)CCC(C)O
reaction energy: +79 ± 3 kJ/mol
barrier: 297 ± 3 kJ/mol

reactant: CO[C@]1(CF)CC[C@H](C)O1
product: C=CCCC(O)(CF)OC
reaction energy: +57 ± 3 kJ/mol
barrier: 306 ± 3 kJ/mol

reactant: CO[C@]1(CF)CC[C@H](C)O1
product: C/C=C\CC(O)(CF)OC
reaction energy: +56 ± 3 kJ/mol
barrier: 370 ± 3 kJ/mol

reactant: CO[C@]1(CF)CC[C@H](C)O1
product: COC(CF)CCC(C)=O
reaction energy: +23 ± 3 kJ/mol
barrier: 383 ± 9 kJ/mol

reactant: CO[C@]1(CF)CC[C@H](C)O1
product: CCC(C)O/C(=C/F)OC
reaction energy: +113 ± 3 kJ/mol
barrier: 478 ± 3 kJ/mol

reactant: CO[C@]1(CF)CC[C@H](C)O1
product: C=COC(CC)(CF)OC
reaction energy: +102 ± 3 kJ/mol
barrier: 491 ± 3 kJ/mol


reactant: CNCSC#CF
product: C=NC.FC=C=S
reaction energy: +7 ± 2 kJ/mol
barrier: 107 ± 2 kJ/mol

reactant: CNCSC#CF
product: CNCC(F)=C=S
reaction energy: -93 ± 2 kJ/mol
barrier: 141 ± 2 kJ/mol


reactant: N/C(O)=C\NO.O=C1COOC1
product: NC(=O)C(NO)C1(O)COOC1
reaction energy: -168 ± 4 kJ/mol
barrier: 6 ± 4 kJ/mol

reactant: N/C(O)=C\NO.O=C1COOC1
product: NC(=O)CNO.OC1=COOC1
reaction energy: -30 ± 4 kJ/mol
barrier: 109 ± 4 kJ/mol

reactant: N/C(O)=C\NO.O=C1COOC1
product: N/C(O)=C\NOC1(O)COOC1
reaction energy: -59 ± 4 kJ/mol
barrier: 152 ± 4 kJ/mol